Calculated reactions, lowest barriers found (electronic energies, gas phase; relative to the pair in contact; products in contact)

# CSCBr.[C-]#N
1. CSCC#N.[Br-]; ΔE = -41.6 ± 0.6 kcal/mol   barrier 13.4 ± 0.6 kcal/mol  (substitution at carbon)
2. C=S.CC#N.[Br-]; ΔE = -24.8 ± 0.6 kcal/mol   barrier 27.1 ± 0.5 kcal/mol  (loss of bromide)
3. C[S-].N#CCBr; ΔE = -0.5 ± 0.4 kcal/mol   barrier 43.4 ± 0.4 kcal/mol  (substitution at carbon)

---

# BrCCc1ccccc1.[C-]#N
1. N#CCCc1ccccc1.[Br-]; ΔE = -42.1 ± 0.8 kcal/mol   barrier 12.8 ± 0.9 kcal/mol  (substitution at carbon)
2. C#N.C=Cc1ccccc1.[Br-]; ΔE = -21.7 ± 0.9 kcal/mol   barrier 19.0 ± 0.8 kcal/mol  (loss of bromide)
3. N#CC1C=C[CH-]C=C1CCBr; ΔE = 30.8 ± 0.8 kcal/mol   barrier 36.4 ± 0.8 kcal/mol  (addition)
4. N#CC1(CCBr)C=C[CH-]C=C1; ΔE = 26.9 ± 0.8 kcal/mol   barrier 38.4 ± 0.8 kcal/mol  (addition)
5. N#CBr.[CH2-]Cc1ccccc1; ΔE = 53.8 ± 2.1 kcal/mol   barrier 63.3 ± 2.1 kcal/mol  (halogen transfer)

---

# CBr.[C-]#N
1. CC#N.[Br-]; ΔE = -45.3 ± 0.3 kcal/mol   barrier 5.9 ± 0.4 kcal/mol  (substitution at carbon)
2. [Br-].[C-]#[N+]C; ΔE = -21.4 ± 0.3 kcal/mol   barrier 9.9 ± 0.4 kcal/mol  (substitution at carbon)
3. C=C=N.[Br-]; ΔE = -19.4 ± 0.3 kcal/mol   barrier 61.8 ± 0.3 kcal/mol

---

# CC(=O)CCBr.[CH2-]C#N
1. CC(=O)CCCC#N.[Br-]; ΔE = -58.0 ± 0.7 kcal/mol   barrier 6.8 ± 0.7 kcal/mol  (substitution at carbon)
2. C=CC(C)=O.CC#N.[Br-]; ΔE = -39.8 ± 0.7 kcal/mol   barrier 8.8 ± 0.6 kcal/mol  (loss of bromide)
3. C=C([O-])CCBr.CC#N; ΔE = -10.9 ± 0.6 kcal/mol   barrier 13.5 ± 0.6 kcal/mol  (hydrogen transfer between molecules)
4. C=C=N.C=CC(C)=O.[Br-]; ΔE = -10.0 ± 0.6 kcal/mol   barrier 13.9 ± 0.7 kcal/mol  (loss of bromide)
5. C=C([O-])CCBr.C=C=N; ΔE = 19.5 ± 0.6 kcal/mol   barrier 21.6 ± 0.6 kcal/mol  (hydrogen transfer between molecules)
6. C[C-](CCBr)OCC#N; ΔE = 35.7 ± 0.6 kcal/mol   barrier 50.8 ± 0.6 kcal/mol  (addition)

---

# C=C(C)CBr.[CH2-]C#N
1. C=C(C)CCC#N.[Br-]; ΔE = -62.0 ± 0.6 kcal/mol   barrier 1.9 ± 0.6 kcal/mol  (substitution at carbon)
2. CC#N.[CH2-]/C(C)=C/Br; ΔE = 4.2 ± 0.6 kcal/mol   barrier 11.4 ± 0.6 kcal/mol  (hydrogen transfer between molecules)
3. CC1(CC#N)CC1.[Br-]; ΔE = -53.4 ± 0.7 kcal/mol   barrier 16.6 ± 0.6 kcal/mol
4. C=C([CH2-])CBr.CC#N; ΔE = 7.1 ± 0.6 kcal/mol   barrier 17.3 ± 0.6 kcal/mol  (hydrogen transfer between molecules)
5. CC#N.[CH-]=C(C)CBr; ΔE = 18.6 ± 0.6 kcal/mol   barrier 22.8 ± 0.6 kcal/mol  (hydrogen transfer between molecules)

---

# CC(C)CBr.[CH2-]C#N
1. CC(C)CCC#N.[Br-]; ΔE = -59.5 ± 0.7 kcal/mol   barrier 6.6 ± 0.7 kcal/mol  (substitution at carbon)
2. CC#N.CC1CC1.[Br-]; ΔE = -33.4 ± 0.6 kcal/mol   barrier 28.9 ± 0.6 kcal/mol  (loss of bromide)
3. CC#N.[CH2-]C(C)CBr; ΔE = 31.7 ± 0.6 kcal/mol   barrier 32.1 ± 0.6 kcal/mol  (hydrogen transfer between molecules)

---

# BrCC1CC1.[CH2-]C#N
1. N#CCCC1CC1.[Br-]; ΔE = -59.7 ± 0.6 kcal/mol   barrier 7.2 ± 0.6 kcal/mol  (substitution at carbon)
2. C=C1CC1.CC#N.[Br-]; ΔE = -23.6 ± 0.6 kcal/mol   barrier 13.6 ± 0.6 kcal/mol  (loss of bromide)
3. BrCC1[CH-]C1.CC#N; ΔE = 21.8 ± 0.6 kcal/mol   barrier 23.9 ± 0.6 kcal/mol  (hydrogen transfer between molecules)
4. [CH2-]C(CBr)CCC#N; ΔE = 4.3 ± 0.6 kcal/mol   barrier 62.9 ± 2.1 kcal/mol

---

# ClCBr.[CH2-]C#N
1. N#CCCCl.[Br-]; ΔE = -65.7 ± 0.5 kcal/mol   barrier 7.6 ± 0.5 kcal/mol  (substitution at carbon)
2. CC#N.Cl[CH-]Br; ΔE = -0.7 ± 0.4 kcal/mol   barrier 8.4 ± 0.4 kcal/mol  (hydrogen transfer between molecules)